[1,4] hydrogen shift: 6 computed examples (gas phase, no zero-point energy; closed-shell steps only; from a machine-learned potential)

barrier, reaction energy in kcal/mol
- NC=C=C(Cl)N(S)SN → N/C=C/C(Cl)=[N+](\[S-])SN: 14.4 ± 0.6, -24.9 ± 0.7
- CN(Cc1ccc(C(F)(F)F)cc1)N=O → C/[N+](=C/c1ccc(C(F)(F)F)cc1)[N-]O: 37.3 ± 1.1, 25.4 ± 1.1
- CN(Cc1cccs1)N=O → C/[N+](=C/c1cccs1)[N-]O: 39.0 ± 0.7, 24.4 ± 0.7
- C=C/C(=C\Cl)OCC → C=C[C-](CCl)/[O+]=C/C: 56.4 ± 0.6, 39.8 ± 2.1
- N#C/C(O)=C\OC=S → [NH+]#C/C([O-])=C\OC=S: 79.8 ± 0.6, 45.3 ± 0.6
- C/C=C/C=C(/C)SN → C/C=C/CC(C)=S=N: 80.2 ± 0.6, 21.4 ± 0.6